Loss of hydrogen bromide: 12 computed examples (gas phase, no zero-point energy; products apart; closed-shell steps only; from a machine-learned potential, ±0.7 kcal/mol)

reaction energy in kcal/mol
C=C(Br)CN1OC[C@H]2C[C@H]21 → Br.C#CCN1OC[C@H]2C[C@H]21: 34.7
C=C1[C@H](C)C(=N)NC[C@]1(F)Br → Br.C=C1C(F)=CNC(=N)C1C: 11.8
C=CC(CC)/C(Br)=C/P → Br.C=CC(=C=CP)CC: 26.7
BrCC[C@@H]1[C@@H]2C[C@H]12 → Br.C=C[C@@H]1[C@@H]2C[C@H]12: 20.9
CCC(Br)CCCl → Br.CC/C=C/CCl: 23.0
CC[C@H](C)[C@@](Br)(CC)CF → Br.CC/C(C)=C(\CC)CF: 20.5
O=C[C@H](O)[C@H](O)Br → Br.O=CC(O)C=O: 14.7
OC1(Br)C=COC1 → Br.O=C1C=COC1: 1.9
C=C(CC)C(O)Br → Br.C=C(C=O)CC: 8.6
CC(=O)C(C)(C)CCBr → Br.C=CC(C)(C)C(C)=O: 20.9
CCCC(=O)C[C@H](O)[C@H](O)Br → Br.CCCC(=O)CC(O)C=O: 15.1
CC1=C(C(O)(Br)CN)C1(C)C → Br.CC1=C(C(=O)CN)C1(C)C: 12.0